Computed reactions, easiest found (gas phase, no zero-point energy; products apart, ions in contact; closed-shell steps only)

reaction, reaction energy, barrier (kJ/mol)
CC1=NCCO[Si]1(N)SCl >> CC1=NCCO[Si]1(Cl)SN  -19 ± 3  158 ± 3
CC1=NCCO[Si]1(N)SCl >> C=C1NCCO[Si]1(N)SCl  12 ± 3  273 ± 3
CC1=NCCO[Si]1(N)SCl >> C=C/N=C(/C)[Si](N)(O)SCl  26 ± 3  306 ± 3
CC1=NCCO[Si]1(N)SCl >> CC1=N[C@H](C)O[Si@]1(N)SCl  -39 ± 3  318 ± 3
CC1=NCCO[Si]1(N)SCl >> C/C=N/CCO[Si](=N)SCl  195 ± 3  326 ± 3
C=C(C)OC1(C)CO1 >> C=C(C)OCC(C)=O  -86 ± 1  231 ± 2
C=C(C)OC1(C)CO1 >> C=C(C)OC(C)C=O  -71 ± 1  236 ± 1
C=C(C)OC1(C)CO1 >> C=C(C)OC(=C)CO  -21 ± 1  238 ± 1
C=C(C)OC1(C)CO1 >> C=C1CO1.CC(C)=O  75 ± 1  239 ± 2
C=C(C)OC1(C)CO1 >> C=C(C)O.C=C1CO1  121 ± 1  304 ± 1
C=C(C)OC1(C)CO1 >> C=C=C.CC1(O)CO1  132 ± 1  348 ± 1
CC(C(=O)[O-])C1CCC1 >> C/C(=C(\[O-])O)C1CCC1  99 ± 2  226 ± 2
CC(C(=O)[O-])C1CCC1 >> O=C=O.[CH2-]CC/C=C/C  245 ± 9  265 ± 2
CC(C(=O)[O-])C1CCC1 >> C=C.C=CC(C)C(=O)[O-]  77 ± 2  287 ± 9
CC(C(=O)[O-])C1CCC1 >> CC1[CH-]CCCOC1=O  195 ± 2  331 ± 2
CC(C(=O)[O-])C1CCC1 >> [CH2-]C/C=C/C(C)C(=O)O  226 ± 2  335 ± 2
CC(C(=O)[O-])C1CCC1 >> C=C[C@H]([CH2-])[C@H](C)C(=O)O  226 ± 2  339 ± 2
CC(C(=O)[O-])C1CCC1 >> [CH2-]C/C=C\C(C)C(=O)O  235 ± 2  349 ± 2
BC1(CC)CNCC1=C >> [BH3-]C1(CC)C=[NH+]CC1=C  38 ± 3  58 ± 3
BC1(CC)CNCC1=C >> BC1NCC(C)=C1CC  -5 ± 3  348 ± 3